Calculated reactions, lowest barriers found (gas phase, electronic energies; products apart, ions in contact; closed-shell steps only)

N[C@@]12C=C[C@@H]1S2
* [NH2+]=C1C=CC1[S-], activation energy 5.2 ± 0.4 kcal/mol, reaction energy +4.3 ± 0.4 kcal/mol
* Nc1cccs1, activation energy 29.3 ± 2.0 kcal/mol, reaction energy -55.9 ± 0.4 kcal/mol


OC12CCCC1=C(Br)C2
* C=C(Br)C1=C(O)CCC1, activation energy 32.9 ± 0.6 kcal/mol, reaction energy -22.4 ± 0.6 kcal/mol
* O=C1CCCC=C(Br)C1, activation energy 70.3 ± 0.7 kcal/mol, reaction energy -26.8 ± 0.6 kcal/mol
* Br[C@@H]1C[C@]23CCC[C@]12O3, activation energy 76.5 ± 0.6 kcal/mol, reaction energy +9.1 ± 0.6 kcal/mol
* CCCC1=C(Br)CC1=O, activation energy 82.9 ± 0.7 kcal/mol, reaction energy -10.0 ± 0.6 kcal/mol


CS(=O)C[S-]
* CSCS[O-], activation energy 53.4 ± 2.1 kcal/mol, reaction energy +12.7 ± 0.3 kcal/mol
* [CH2-][S+](O)C[S-], activation energy 53.9 ± 0.3 kcal/mol, reaction energy +25.6 ± 0.4 kcal/mol
* C/S([O-])=C/S, activation energy 56.4 ± 0.4 kcal/mol, reaction energy +28.9 ± 0.3 kcal/mol
* C/S([O-])=C\S, activation energy 59.4 ± 0.4 kcal/mol, reaction energy +28.9 ± 0.3 kcal/mol
* CSC=S.[OH-], activation energy 62.7 ± 0.4 kcal/mol, reaction energy +24.4 ± 0.4 kcal/mol
* C=O.CS[S-], activation energy 81.7 ± 0.5 kcal/mol, reaction energy -4.0 ± 0.4 kcal/mol
* [CH2-][S+](C)O[S-], activation energy 82.2 ± 2.0 kcal/mol, reaction energy +50.9 ± 0.4 kcal/mol


CC1(O)CC=C1C(=O)O
* C=C/C(C(=O)O)=C(\C)O, activation energy 26.0 ± 0.4 kcal/mol, reaction energy -18.7 ± 0.4 kcal/mol
* CC(=O)CC=C=C(O)O, activation energy 46.8 ± 0.4 kcal/mol, reaction energy +23.6 ± 0.4 kcal/mol
* C=C1CC=C1C(=O)O.O, activation energy 73.5 ± 0.4 kcal/mol, reaction energy +16.7 ± 0.4 kcal/mol
* C[C@@]12CC[C@]1(C(=O)O)O2, activation energy 80.4 ± 0.4 kcal/mol, reaction energy +10.7 ± 0.4 kcal/mol


C=C(CS)NN
* CC1(NN)CS1, activation energy 32.9 ± 0.4 kcal/mol, reaction energy -5.5 ± 0.4 kcal/mol
* C/C(CS)=N/N, activation energy 56.3 ± 0.4 kcal/mol, reaction energy -11.4 ± 0.4 kcal/mol
* C/C(CS)=[NH+]/[NH-], activation energy 73.5 ± 0.4 kcal/mol, reaction energy +8.7 ± 0.4 kcal/mol


C=C1O/C1=C\CC
* C#C/C(O)=C/CC, activation energy 56.6 ± 0.3 kcal/mol, reaction energy -15.8 ± 0.3 kcal/mol